Calculated reaction path (electronic energies, gas phase; ±6 kJ/mol)

C=NOCN1CC=CO1 → C=NOCN1CC1C=O ([1,3] shift of a group)

Reactant (Å):
C 0.914 1.652 -3.388
N 1.140 0.809 -2.461
O 0.351 1.085 -1.348
C 0.687 0.155 -0.335
N -0.273 0.315 0.717
C 0.139 -0.400 1.952
C -1.084 -1.199 2.289
C -1.918 -1.121 1.259
O -1.500 -0.336 0.235
H 1.473 1.522 -4.301
H 0.198 2.458 -3.273
H 1.668 0.389 0.082
H 0.685 -0.857 -0.754
H 1.011 -1.047 1.783
H 0.400 0.338 2.708
H -1.232 -1.765 3.190
H -2.879 -1.580 1.100

Transition state (Å), 136 kJ/mol above it:
C 1.035 1.753 -3.325
N 1.270 0.932 -2.382
O 0.480 1.223 -1.272
C 0.760 0.258 -0.281
N -0.124 0.492 0.809
C 0.096 -0.430 1.872
C -1.195 -1.105 2.188
C -2.064 -1.248 1.112
O -1.968 -0.610 0.043
H 1.596 1.610 -4.234
H 0.308 2.552 -3.228
H 1.794 0.375 0.083
H 0.656 -0.747 -0.701
H 0.926 -1.137 1.729
H 0.334 0.190 2.748
H -1.352 -1.607 3.131
H -2.771 -2.085 1.160

Product (Å), at -85 kJ/mol:
C -0.198 1.867 -2.825
N 0.550 1.110 -2.127
O 0.145 1.115 -0.793
C 1.007 0.242 -0.077
N 0.527 0.272 1.283
C 0.626 -0.980 2.011
C -0.708 -0.500 1.563
C -1.400 -1.222 0.460
O -0.870 -2.044 -0.252
H 0.035 1.929 -3.876
H -1.024 2.422 -2.396
H 2.025 0.631 -0.081
H 0.980 -0.747 -0.541
H 1.013 -1.840 1.478
H 0.890 -0.890 3.053
H -1.361 0.004 2.261
H -2.459 -0.954 0.316

Bond lengths, start to saddle to product (Å; atoms in order): N5–O9 1.47, 2.28, 3.11; N5–C7 2.33, 2.37, 1.48